Loss of chloride, calculated barrier (gas phase, no zero-point energy; relative to separate molecules; closed-shell steps only; ±3 kJ/mol)

(barrier; kJ/mol)
CC(C)=C(Cl)CC=N | CC1(C)C=CC=[NH+]1.[Cl-] | 322
COC(CCl)(OP)OC(C)C | COC(C)(OC(C)C)[O+]=P.[Cl-] | 305
CC(O)(S)Cl.CC1(S)CCN1 | CC(=O)S.CC1(S)CC[NH2+]1.[Cl-] | 0
NPC(Cl)NC1COC1 | N/P=C/[NH2+]C1COC1.[Cl-] | 254